Lowest calculated barriers found (gas phase, electronic energies; products in contact; from a machine-learned potential, ±0.4 kcal/mol)

N#[N+]CCO

| product | barrier (kcal/mol) | reaction energy (kcal/mol) |
|---|---|---|
| CC=[OH+].N#N | 11.2 | -29.6 |
| C1C[OH+]1.N#N | 12.1 | -1.9 |
| C=O.C=[N+]=N | 50.4 | 39.2 |